Calculated reactions, lowest barriers found (electronic energies, gas phase; reactants and products apart; closed-shell steps only; machine-learned potential)

reactant: C=C(S)C(=O)O.C[C@@H](O)[C@H](N)Cl
product: C=C(S)C(O)(O)N[C@H](Cl)[C@@H](C)O
reaction energy: +0.17 ± 0.04 eV
barrier: 1.84 ± 0.04 eV

reactant: C=C(S)C(=O)O.C[C@@H](O)[C@H](N)Cl
product: C=C(S)C(=O)O[C@H](C)[C@H](N)Cl.O
reaction energy: +0.01 ± 0.04 eV
barrier: 2.06 ± 0.04 eV

reactant: C=C(S)C(=O)O.C[C@@H](O)[C@H](N)Cl
product: C[C@@H](O)[C@@H](Cl)N[C@@](C)(S)C(=O)O
reaction energy: -0.63 ± 0.04 eV
barrier: 2.48 ± 0.09 eV

reactant: C=C(S)C(=O)O.C[C@@H](O)[C@H](N)Cl
product: C[C@](O)(CC(S)=C(O)O)[C@H](N)Cl
reaction energy: -0.23 ± 0.04 eV
barrier: 2.80 ± 0.04 eV

reactant: C[S+]1N(N)[B-]1(CF)CCN
product: CSN(N)B(F)CCCN
reaction energy: -2.62 ± 0.03 eV
barrier: 3.44 ± 0.03 eV

reactant: C#C/C=C\OC.C=C(O)SCF
product: CO[C@@H]1C=C=C[C@](O)(SCF)C1
reaction energy: -0.45 ± 0.04 eV
barrier: 1.76 ± 0.04 eV

reactant: C#C/C=C\OC.C=C(O)SCF
product: C#C/C=C\OC.CC(=O)SCF
reaction energy: -0.81 ± 0.04 eV
barrier: 1.82 ± 0.04 eV